Calculated reaction path (gas phase, no zero-point energy; machine-learned potential, ±0.6 kcal/mol)

C[C@@H]1[C@H]2O[C@@]12OC=C=O → C/C=C\C(=O)OC=C=O

Start (Å)
C -1.5 0.6 1.0
C -1.0 -0.6 0.2
C -0.2 -1.7 0.9
O 0.4 -2.2 -0.4
C 0.4 -0.8 -0.0
O 1.5 -0.0 -0.0
C 1.8 0.5 -1.3
C 1.5 1.8 -1.4
O 1.2 2.9 -1.6
H -2.4 0.4 1.5
H -1.6 1.4 0.4
H -0.7 0.8 1.8
H -1.7 -1.0 -0.6
H -0.0 -2.1 1.8
H 2.3 -0.0 -2.0

Saddle point (Å), 13.5 kcal/mol above the start
C -1.3 0.7 1.0
C -1.1 -0.6 0.3
C -0.3 -1.6 1.1
O 0.5 -2.0 -0.7
C 0.4 -0.9 0.0
O 1.4 0.0 0.1
C 1.8 0.5 -1.2
C 1.3 1.7 -1.5
O 0.8 2.7 -1.8
H -2.2 0.7 1.6
H -1.4 1.5 0.2
H -0.5 1.0 1.6
H -1.8 -1.0 -0.4
H -0.3 -2.6 1.4
H 2.4 -0.0 -1.8

Product (Å), -77.7 kcal/mol from the start
C -1.6 0.6 1.0
C -1.5 -0.9 0.9
C -0.6 -1.6 0.4
O 1.5 -1.9 -0.8
C 0.6 -1.2 -0.4
O 0.7 0.2 -0.4
C 1.9 0.7 -1.1
C 2.0 2.0 -1.3
O 2.2 3.1 -1.5
H -2.5 0.9 1.6
H -1.7 1.1 -0.0
H -0.7 1.1 1.4
H -2.3 -1.4 1.4
H -0.6 -2.7 0.4
H 2.6 -0.0 -1.5

Bond lengths, start to saddle to product (Å; atoms in order): C2–C5 1.50, 1.58, 2.53; C3–O4 1.47, 1.95, 2.37


C#CCC(=O)/C=C(\O)CC#N → C#CCC(=O)C=C=O.C=C=N

Start (Å)
C -1.8 -0.4 -1.4
C -0.6 -1.3 -1.4
O -0.6 -2.4 -2.0
C 0.6 -1.0 -0.6
C 0.9 0.2 -0.0
O 0.2 1.3 -0.2
C -2.4 -0.2 -0.0
C -2.8 -0.1 1.1
C 2.2 0.3 0.7
C 2.0 1.1 1.9
N 1.8 1.8 2.8
H -1.5 0.6 -1.8
H -2.5 -0.8 -2.0
H 1.3 -1.9 -0.5
H 0.4 1.9 0.5
H -3.2 -0.0 2.0
H 3.0 0.8 0.1
H 2.6 -0.7 1.0

Saddle point (Å), 50.3 kcal/mol above the start
C -1.8 -0.4 -1.4
C -0.5 -1.2 -1.4
O -0.5 -2.2 -2.1
C 0.7 -0.8 -0.7
C 0.7 0.4 0.0
O -0.0 1.3 0.4
C -2.5 -0.5 -0.1
C -3.0 -0.7 1.0
C 2.5 0.4 0.7
C 2.3 1.5 1.5
N 1.7 2.5 1.9
H -1.6 0.7 -1.6
H -2.4 -0.8 -2.2
H 1.6 -1.4 -0.8
H 0.7 2.3 1.4
H -3.5 -0.8 1.9
H 3.1 0.6 -0.2
H 2.6 -0.5 1.2

Product (Å), 33.8 kcal/mol from the start
C -2.1 -0.6 -1.7
C -0.7 -1.1 -1.7
O -0.4 -2.1 -2.4
C 0.2 -0.5 -0.8
C -0.0 0.5 0.0
O -0.2 1.4 0.7
C -2.8 -0.4 -0.4
C -3.3 -0.4 0.7
C 3.3 0.2 1.1
C 2.8 1.2 1.7
N 2.4 2.2 2.3
H -2.1 0.4 -2.2
H -2.7 -1.2 -2.4
H 1.3 -0.9 -0.7
H 1.4 2.5 2.2
H -3.7 -0.3 1.6
H 3.7 0.3 0.1
H 3.2 -0.8 1.5

Bond lengths, start to saddle to product (Å; atoms in order): C5–C9 1.51, 1.96, 3.45; O6–H15 0.96, 1.66, 2.46; N11–H15 2.73, 1.08, 1.02